Isomers, calculated energies in kcal/mol (electronic energies, gas phase; best shapes found; from a machine-learned potential, ±0.6 kcal/mol)

BC1=C(Br)C(BN)=CCC1 ≈ BC1=CCCC(BN)=C1Br < BC1=C(Br)C(BN)CC=C1 < BC1=C(Br)[C@H](BN)[C@H]2C[C@@H]12
0, 0, 1, 13

---

CO[SiH2]c1c[nH]c(C)c1C < C=C/C(C)=C(\C=N)[SiH2]OC < C=C=C(C)/C(=C\N)[SiH2]OC
0, 36, 46

---

CC(C)[C@H]1CNO[C@]1(C)S < CC(C)[C@]1(C)S[C@]1(C)ON < C=C(C(C)C)C(C)(S)ON
0, 7, 16

---

Cc1c(Cl)sncc1=N < C/C(C(=S)Cl)=C(\N)C#N < C=C1C(N)=C[N-][S+]=C1Cl < Cc1c(Cl)s[nH+][c-]c1=N
0, 2, 20, 43

---

FC(=S)C(=S)S < FC1(S)SC1=S < FSC(S)=C=S < F[C@@]12S[C@]1(S)S2
0, 12, 22, 40

---

C=C1C=CC(=O)S1 < O=C1CC2=C(C2)S1 < O=C/C=C1/CC1=S < O=C=CC1=C(S)C1 < OC1=CC2=C(C2)S1
0, 56, 60, 63, 66

---

C=CC(C)OCC(C)C < CC(C)CCC1(C)CO1 < CC(C)COC1(C)CC1
0, 1, 6

---

C=C1OC[C@H](NN)[C@H]1O < C=C(OC)C(O)/C=N/N < C=C1OC[C-](N[NH3+])C1O
0, 6, 65

---

CC(=O)CCC#CN(C)C < C=CC1(N(C)C)CC(=C)O1 < C=C=C(OC(=C)C)N(C)C
0, 1, 18

---

C=C=C(C=C)C=O < C#C/C(C=O)=C/C < CC1C2=COC=C21
0, 3, 35